Calculated reactions, lowest barriers found (electronic energies, gas phase; products apart; closed-shell steps only)

Reactant: C/C=C(/C)OC(=O)/C=C/N
Product: CC(=O)[C@H](C)[C@@H](N)C=C=O
Barrier: 51.2 ± 0.7 kcal/mol
Reaction energy: +9.8 ± 0.7 kcal/mol

Reactant: C/C=C(/C)OC(=O)/C=C/N
Product: C=C[C@]1(C)OC(=O)C[C@@H]1N
Barrier: 52.3 ± 0.7 kcal/mol
Reaction energy: -8.3 ± 0.7 kcal/mol

* * *

Reactant: C=CSNC(C)OC
Product: CC=S.COC(C)=N
Barrier: 38.5 ± 0.6 kcal/mol
Reaction energy: -6.4 ± 0.6 kcal/mol

Reactant: C=CSNC(C)OC
Product: C=CS/N=C/C.CO
Barrier: 55.3 ± 0.6 kcal/mol
Reaction energy: +13.2 ± 0.6 kcal/mol

Reactant: C=CSNC(C)OC
Product: COC1CCCSN1
Barrier: 96.4 ± 0.6 kcal/mol
Reaction energy: -20.8 ± 0.6 kcal/mol

Reactant: C=CSNC(C)OC
Product: C.C=CS/N=C/OC
Barrier: 97.7 ± 0.6 kcal/mol
Reaction energy: +7.8 ± 0.6 kcal/mol

* * *

Reactant: C/C(OC(C)(C)C)=[O+]/CCO
Product: C/C(OCC(C)C)=[O+]/CCO
Barrier: 34.7 ± 0.5 kcal/mol
Reaction energy: +4.0 ± 0.4 kcal/mol

* * *

Reactant: CC[C@]1(Cl)COC[C@]1(C)F
Product: CCC1=COCC1(C)F.Cl
Barrier: 56.1 ± 0.7 kcal/mol
Reaction energy: +13.7 ± 0.7 kcal/mol

Reactant: CC[C@]1(Cl)COC[C@]1(C)F
Product: C/C=C1/COCC1(C)F.Cl
Barrier: 57.2 ± 0.7 kcal/mol
Reaction energy: +20.4 ± 0.7 kcal/mol

Reactant: CC[C@]1(Cl)COC[C@]1(C)F
Product: CCC1(Cl)COC=C1C.F
Barrier: 60.8 ± 0.7 kcal/mol
Reaction energy: +9.6 ± 0.7 kcal/mol

Reactant: CC[C@]1(Cl)COC[C@]1(C)F
Product: C[C@]1(F)CCC[C@]1(Cl)CO
Barrier: 102.2 ± 2.1 kcal/mol
Reaction energy: -8.0 ± 0.7 kcal/mol

* * *

Reactant: C/C=C(\NC(=O)O)C(=O)OC
Product: C/C=C(\N)C(=O)OC.O=C=O
Barrier: 43.3 ± 0.8 kcal/mol
Reaction energy: -2.9 ± 0.8 kcal/mol

Reactant: C/C=C(\NC(=O)O)C(=O)OC
Product: C/C=C(\N=C(O)O)C(=O)OC
Barrier: 50.2 ± 0.8 kcal/mol
Reaction energy: +12.7 ± 0.8 kcal/mol

Reactant: C/C=C(\NC(=O)O)C(=O)OC
Product: C/C=C(\N=C=O)C(=O)OC.O
Barrier: 56.6 ± 0.8 kcal/mol
Reaction energy: +17.1 ± 0.8 kcal/mol

Reactant: C/C=C(\NC(=O)O)C(=O)OC
Product: CO[C@]1(O)/C(=N/C(=O)O)[C@H]1C
Barrier: 66.6 ± 0.8 kcal/mol
Reaction energy: +57.4 ± 0.8 kcal/mol

Reactant: C/C=C(\NC(=O)O)C(=O)OC
Product: C=O.CCC(=C=O)NC(=O)O
Barrier: 73.9 ± 0.8 kcal/mol
Reaction energy: +43.0 ± 0.8 kcal/mol

* * *

Reactant: N/C(O)=C/P
Product: NC(=O)C=P.[H][H]
Barrier: 42.3 ± 0.4 kcal/mol
Reaction energy: +19.6 ± 0.3 kcal/mol

Reactant: N/C(O)=C/P
Product: N=C=CP.O
Barrier: 66.9 ± 0.4 kcal/mol
Reaction energy: +27.4 ± 0.3 kcal/mol

* * *

Reactant: C=CC(F)NC(C)C
Product: C=C/C=N\C(C)C.F
Barrier: 36.5 ± 0.6 kcal/mol
Reaction energy: +12.2 ± 0.6 kcal/mol

Reactant: C=CC(F)NC(C)C
Product: C=C/C=N/C(C)C.F
Barrier: 38.4 ± 0.6 kcal/mol
Reaction energy: +8.4 ± 0.6 kcal/mol

Reactant: C=CC(F)NC(C)C
Product: CC(C)N/C=C/CF
Barrier: 45.7 ± 0.6 kcal/mol
Reaction energy: +1.7 ± 0.6 kcal/mol

Reactant: C=CC(F)NC(C)C
Product: C=C=CNC(C)C.F
Barrier: 49.2 ± 0.6 kcal/mol
Reaction energy: +29.3 ± 0.6 kcal/mol

Reactant: C=CC(F)NC(C)C
Product: CC(C)NC/C=C/F
Barrier: 77.8 ± 2.1 kcal/mol
Reaction energy: +8.7 ± 0.6 kcal/mol

Reactant: C=CC(F)NC(C)C
Product: C=CC.C=CC(N)F
Barrier: 79.9 ± 0.6 kcal/mol
Reaction energy: +19.6 ± 0.6 kcal/mol

Reactant: C=CC(F)NC(C)C
Product: C.C=CC(F)/N=C\C
Barrier: 89.3 ± 2.1 kcal/mol
Reaction energy: +22.0 ± 0.6 kcal/mol

Reactant: C=CC(F)NC(C)C
Product: CC1(C)CCC(F)N1
Barrier: 93.7 ± 0.6 kcal/mol
Reaction energy: -20.6 ± 0.6 kcal/mol

Reactant: C=CC(F)NC(C)C
Product: C[C@H]1[C@@H](F)NC1(C)C
Barrier: 94.3 ± 0.6 kcal/mol
Reaction energy: -2.1 ± 0.6 kcal/mol

* * *

Reactant: C=NC(=C=O)CO
Product: O=C1CN=C1CO
Barrier: 30.3 ± 0.5 kcal/mol
Reaction energy: -4.2 ± 0.5 kcal/mol

Reactant: C=NC(=C=O)CO
Product: C=NC#CO.C=O
Barrier: 55.1 ± 0.5 kcal/mol
Reaction energy: +52.8 ± 0.5 kcal/mol

Reactant: C=NC(=C=O)CO
Product: C=NC1COC1=O
Barrier: 64.2 ± 0.5 kcal/mol
Reaction energy: -15.4 ± 0.5 kcal/mol

Reactant: C=NC(=C=O)CO
Product: C#N.OC#CCO
Barrier: 64.4 ± 0.5 kcal/mol
Reaction energy: +32.7 ± 0.5 kcal/mol

Reactant: C=NC(=C=O)CO
Product: O=C=C1COCN1
Barrier: 66.0 ± 0.5 kcal/mol
Reaction energy: -1.2 ± 0.5 kcal/mol

Reactant: C=NC(=C=O)CO
Product: C=NC1=C(O)OC1
Barrier: 70.5 ± 0.6 kcal/mol
Reaction energy: +11.3 ± 0.5 kcal/mol